Isomers, calculated energies in kcal/mol (electronic energies, gas phase; best shapes found; ±0.6 kcal/mol)

O=C1CCC(O)N1O < O=CCCC(=O)NO < O/N=C1/CCC(O)O1 < O=CCC/C(O)=N/O < O/C=C/C/C(O)=N/O < OC1=CCC(O)N1O < ONC1(O)CC=CO1 < O=CC/C=C(\O)NO
0.0, 9.1, 11.9, 12.9, 21.9, 23.9, 24.2, 33.5

C=CC(=O)NN=C=NC < C/N=C(/N=N)C1CC1=O < CN=C=NNOC1=CC1
0.0, 35.6, 96.5